Lowest calculated barriers found (electronic energies, gas phase; machine-learned potential, ±1.2 kJ/mol)

Start: NS(=O)[O-]
1. [NH-]S(=O)O; reaction energy 76 kJ/mol   activation energy 153 kJ/mol